Calculated relative energies of isomers, kcal/mol (gas phase, no zero-point energy; best shapes found; machine-learned potential, ±0.5 kcal/mol)

isomer,energy
O=C1CCN=C1Br,0.0
C=CC(=O)C(=N)Br,13.0
CC1N=C(Br)C1=O,21.7
C=C=C(O)C(=N)Br,37.1
C=CC(=O)/C=N\Br,37.3
N=C(Br)C1=CCO1,38.7
C=CC1(O)N=C1Br,45.4
[O-]C1=C(Br)[NH2+]C=C1,46.7

isomer,energy
C[C@@H]1C=C[C@@H](CN)CO1,0.0
C/C=C/CC(C=O)CN,2.9
C=C/C=C\C(CN)CO,11.8
C=C(/C=C\C(C)O)CN,12.1

isomer,energy
OCN1CC(O)(O)CCS1,0.0
OC/N=C/C(O)(O)CCS,2.6
OCN[C@@H]1O[C@]1(O)CCS,18.1

isomer,energy
CCC(=N)CSC,0.0
C/C=C(/N)CSC,5.3
C/C=C(/[NH3+])[CH-]SC,55.4

isomer,energy
COC(=N)P(O)C(C)NS,0.0
COC(=N)C(C)(NS)PO,1.7
CO[C@@]1(N)N(S)[C@]1(C)PO,23.8

isomer,energy
N/C=C(\C=O)CSCl,0.0
N[C@@H](Cl)[C@@]1(C=O)CS1,2.5
C=C(SC=O)C(N)Cl,4.2